Computed reactions, easiest found (gas phase, no zero-point energy; relative to separate molecules; ±4 kJ/mol)

{"reactant": "Br.FC(F)(F)c1ccccn1", "reactions_kj_mol": [{"product": "FC(F)(F)C1=CC=CC(Br)N1", "barrier": 43, "reaction_energy": 16, "type": "addition"}, {"product": "FC(F)(F)C1=NC(Br)C=CC1", "barrier": 163, "reaction_energy": 55, "type": "addition"}, {"product": "FC(F)(F)C1(Br)C=CCC=N1", "barrier": 167, "reaction_energy": 61, "type": "addition"}, {"product": "FC(F)(F)[C@@H]1C=C[C@@H](Br)C=N1", "barrier": 172, "reaction_energy": 52, "type": "addition"}, {"product": "FC(F)(F)C1=NCC=CC1Br", "barrier": 179, "reaction_energy": 65, "type": "addition"}, {"product": "FC(F)(F)C1=CC(Br)CC=N1", "barrier": 198, "reaction_energy": 45, "type": "addition"}]}